Isomers, calculated energies in eV (electronic energies, gas phase; best shapes found; machine-learned potential, ±0.03 eV)

| isomer | energy |
|---|---|
| CC/C(Cl)=C(\C)N=C=O | 0.00 |
| CCC(Cl)=C=NC(C)=O | 1.14 |
| C/C(=N/C=O)C1(Cl)CC1 | 1.19 |

| isomer | energy |
|---|---|
| C[C@H]1C[C@H](Cl)C(=O)CS1 | 0.00 |
| CC1CC(Cl)=C(O)CS1 | 0.27 |
| C/C=C/C(Cl)=C(/O)CS | 1.01 |
| C=CC/C(Cl)=C(/O)CS | 1.27 |
| CSC(C)CC(Cl)=C=O | 1.37 |

| isomer | energy |
|---|---|
| CC=C=C(C#CCl)C=N | 0.00 |
| CC#CC1=C=C(Cl)NC1 | 0.51 |
| CC#CC1(C#CCl)CN1 | 0.93 |
| C=[NH+][C-](C#CC)C#CCl | 1.18 |
| C/C=C1/N2CC12C#CCl | 1.31 |

| isomer | energy |
|---|---|
| CCSC(=O)CBr | 0.00 |
| CCSCC(=O)Br | 0.05 |
| CCOC(=S)CBr | 0.47 |
| CCS/C(O)=C\Br | 0.88 |

| isomer | energy |
|---|---|
| CC(CF)[Br+]C(C)(C)C | 0.00 |
| CC(C)(C)[Br+]CCCF | 0.10 |
| C[Br+]C(C)(C)CCCF | 0.21 |

| isomer | energy |
|---|---|
| C[C@H]1C=NC[C@H]1C | 0.00 |
| C=N/C(=C\C)CC | 0.79 |
| C=CC(C)/C=N/C | 0.86 |
| C=N[C@H]1[C@@H](C)[C@H]1C | 1.18 |